Substituent effects on [R]CN=C=S with phosphine (addition), computed (gas phase, electronic energies; relative to separate molecules; closed-shell steps only; lowest routes found)

R = 2-oxopropyl: CC(=O)CCN=C=S.P → CC(=O)CCN(P)C=S

R,barrier / kcal/mol,reaction energy / kcal/mol
2-oxopropyl,55.2 ± 0.7,-16.6 ± 0.6
H,56.7 ± 2.0,-15.4 ± 0.3
hydroxy,56.3 ± 0.5,-19.1 ± 0.4
methoxy,57.1 ± 0.5,-15.4 ± 0.5
fluoro,54.8 ± 0.4,-17.1 ± 0.4
isopropyl,56.5 ± 0.6,-14.1 ± 0.6